Loss of acetaldehyde, calculated (gas phase, no zero-point energy; reactants and products apart; closed-shell steps only; from a machine-learned potential)

barrier, reaction energy in kcal/mol
- C=COC(C)(NC)N(C)N → C/N=C(\C)N(C)N.CC=O: 20.8 ± 0.7, -0.6 ± 0.7
- CC[C@]1([C@H](C)O)CO1 → CC=O.CCC1CO1: 86.7 ± 0.3, 18.8 ± 0.3
- C=NC(O)NS.CNCC(C)=O → C=NC.C=NC(O)NS.CC=O: 69.2 ± 0.8, 24.6 ± 0.8
- CC1=C=C(OC(C)O)CCS1 → CC1=C=C(O)CCS1.CC=O: 48.6 ± 0.8, 16.1 ± 0.8
- CC1=C=C(OC(C)O)CCS1 → CC1=CC(=O)CCS1.CC=O: 12.7 ± 0.8, -28.5 ± 0.8
- C=CO[C@H](C)[C@@H](C)Cl → C=CC(C)Cl.CC=O: 47.6 ± 0.6, 8.8 ± 0.6